Easiest reactions found, calculated (gas phase, electronic energies; reactants and products apart; closed-shell steps only)

C#COC/C(=C/O)CO
- C=C(CO)C(O)C=C=O: barrier 64 ± 2 kJ/mol, ΔE -157 ± 2 kJ/mol
- C=C(C=O)CO.C=C=O: barrier 125 ± 2 kJ/mol, ΔE -125 ± 2 kJ/mol

CC(N)SC=S.O=C(O)CCO
- C[C@@H](N)S[C@@H](S)OC(=O)CCO: barrier 166 ± 4 kJ/mol, ΔE +9 ± 4 kJ/mol
- CC(N)SCSOC(=O)CCO: barrier 298 ± 4 kJ/mol, ΔE +40 ± 4 kJ/mol
- NC(CC(O)(O)CCO)SC=S: barrier 386 ± 4 kJ/mol, ΔE +38 ± 4 kJ/mol

O=C1C=C(S)OCO1
- C=O.O=C=CC(=O)S: barrier 145 ± 2 kJ/mol, ΔE +117 ± 2 kJ/mol
- O=C1CC(=S)OCO1: barrier 209 ± 2 kJ/mol, ΔE -11 ± 2 kJ/mol
- OC1=C=C(S)OCO1: barrier 300 ± 2 kJ/mol, ΔE +223 ± 2 kJ/mol

CC(C)CC(=N)C(C)O
- C=C(N)C(C)O.C=CC: barrier 271 ± 3 kJ/mol, ΔE +124 ± 3 kJ/mol
- C.CC(C)CC(=N)C=O: barrier 393 ± 3 kJ/mol, ΔE +61 ± 3 kJ/mol
- CC(C)CC=N.CC=O: barrier 400 ± 3 kJ/mol, ΔE +85 ± 3 kJ/mol